Computed reactions, easiest found (gas phase, electronic energies; reactants and products apart; machine-learned potential, ±2 kJ/mol)

Start: C#N.C=C[N+](=O)[O-]
  [O-][N+]1=CCN=CO1   Ea = 129 kJ/mol; ΔE = -30 kJ/mol  ([4+2] cycloaddition)
  C=C=[N+]([O-])OC=N   Ea = 230 kJ/mol; ΔE = 138 kJ/mol  (addition)
  N#CC/C=[N+](\[O-])O   Ea = 260 kJ/mol; ΔE = -71 kJ/mol  (addition)
  C=C/N=C\ON=O   Ea = 275 kJ/mol; ΔE = -47 kJ/mol
  O=NO.[C-]#[N+]C=C   Ea = 294 kJ/mol; ΔE = 39 kJ/mol
  O=NO.[CH]N=C=C   Ea = 324 kJ/mol; ΔE = 238 kJ/mol
  C#[N+][O-].C=CN=O   Ea = 401 kJ/mol; ΔE = 178 kJ/mol  (substitution at oxygen)